Computed reactions, easiest found (electronic energies, gas phase; machine-learned potential, ±0.03 eV)

reaction, barrier, reaction energy (eV)
C=C(C)C(=N)/C(S)=C/O >> C=C(C)C(=[NH2+])/C([S-])=C/O  0.31  -0.18